Ring closure (ring of 6), calculated reaction energy and barrier (gas phase, no zero-point energy; ±0.8 kcal/mol)

(reaction energy, barrier; kcal/mol)
C#C/C(N=C)=N\C(=C=O)C#N → C=NC1=C=CC(=O)C(C#N)=N1: 3.2, 11.0
CNOC(C)(O)C(=O)C#CO → C[NH+]1OC(C)(O)C([O-])=C=C1O: 13.9, 24.9
C#C/N=C(\C#N)C(=O)ON=S → O=C(ON=S)C1=C=NC=C=N1: 16.3, 30.7
C[SiH](C=C=CF)CN → C[Si@@H]1C=[C-][C@@H](F)[NH2+]C1: 35.3, 35.9
N=NC#CN=C=O → O=C1N=C=C=NN1: 24.1, 46.4